Calculated relative energies of isomers, kJ/mol (gas phase, no zero-point energy; best shapes found; from a machine-learned potential)

| isomer | energy |
|---|---|
| C[SiH2]C(C)/C(C)=C/C(=N)F | 0 |
| C[SiH2]C(C)/C(C)=C\C(=N)F | 0 |
| C[SiH2]C(C)C(C)=C=C(N)F | 109 ± 3 |

| isomer | energy |
|---|---|
| C=CC(=S)S | 0 |
| C=C(S)C=S | 14 ± 1 |
| S=C1CC1S | 106 ± 1 |
| S[C@@]12C[C@@H]1S2 | 132 ± 1 |